Computed reactions and their energies (electronic energies, gas phase; relative to the pair in contact; closed-shell steps only; ±4 kJ/mol)

# C=[N+]([O-])O.O=C(C[N+](=O)[O-])OP(=O)([O-])O

| product | reaction energy (kJ/mol) | kind |
|---|---|---|
| O=NCOP([O-])(O)(O)OC(=O)C[N+](=O)[O-] | 53 |  |